Substituent effects on [R]CN=C ([1,2] hydrogen shift), computed (electronic energies, gas phase; closed-shell steps only; lowest routes found)

R = bromo: C=NCBr → C=[NH+][CH-]Br

| R | barrier (kcal/mol) | reaction energy (kcal/mol) |
|---|---|---|
| formyl | 61.9 ± 0.4 | 9.6 ± 0.4 |
| 2-thienyl | 65.7 ± 0.6 | 21.9 ± 0.6 |
| cyano | 66.0 ± 0.3 | 21.1 ± 0.4 |
| methoxy | 66.8 ± 0.4 | 33.3 ± 0.3 |
| 4-cyanophenyl | 69.1 ± 0.8 | 22.5 ± 0.8 |
| mercapto | 70.1 ± 0.3 | 26.3 ± 0.3 |
| methylsulfonyl | 70.5 ± 0.5 | 22.0 ± 0.5 |
| fluoromethyl | 70.6 ± 0.4 | 28.0 ± 0.3 |
| methylthio | 70.7 ± 0.3 | 26.3 ± 0.3 |
| oxiranyl | 70.7 ± 0.4 | 28.1 ± 0.4 |
| dimethylphosphino | 70.8 ± 0.4 | 25.0 ± 0.4 |
| difluoromethyl | 71.8 ± 0.4 | 29.1 ± 0.4 |
| trifluoromethyl | 72.0 ± 0.5 | 28.3 ± 0.5 |
| H | 72.2 ± 0.2 | 31.5 ± 0.3 |
| ethyl | 72.4 ± 0.4 | 28.9 ± 0.4 |
| isopropyl | 72.6 ± 0.4 | 29.8 ± 0.4 |
| cyclobutyl | 73.0 ± 0.5 | 31.4 ± 0.5 |
| aminomethyl | 73.2 ± 0.4 | 30.1 ± 0.4 |
| chloro | 77.6 ± 0.3 | 32.7 ± 0.3 |
| bromo | 78.0 ± 0.3 | 33.7 ± 0.3 |